Computed reactions, easiest found (electronic energies, gas phase; products apart; from a machine-learned potential, ±0.6 kcal/mol)

reaction, barrier, reaction energy (kcal/mol)
N#CCCOC[N+](=O)[O-]>>N#CCCOCON=O  52  -2
N#CCCOC[N+](=O)[O-]>>N#CCCO/C=[N+](\[O-])O  66  +14
N#CCCOC[N+](=O)[O-]>>O=NO.[CH]OCCC#N  66  +65
N#CCCOC[N+](=O)[O-]>>C=O.N#CCCON=O  74  +14